Isomers, calculated energies in kcal/mol (gas phase, no zero-point energy; best shapes found)

| isomer | energy |
|---|---|
| C=CC(N)(C=S)CC | 0.0 |
| CC[C@]1(C=S)N[C@@H]1C | 3.4 ± 0.6 |
| CC[C@]12[NH2+]C[C@H]1[C@H]2[S-] | 34.2 ± 0.6 |
| C=[C-]C([NH3+])(C=S)CC | 60.2 ± 0.6 |

| isomer | energy |
|---|---|
| CO/C(C=C=S)=N/O | 0.0 |
| COC(C=C=S)N=O | 26.8 ± 0.6 |
| C#CSO/N=C/OC | 39.7 ± 0.6 |
| COC(C#C[S-])[NH+]=O | 53.4 ± 2.1 |